Calculated start, saddle point and product (electronic energies, gas phase; from a machine-learned potential, ±3 kJ/mol)

O=C=C(CS)Oc1ccccc1 → O=CC1(Oc2ccccc2)CS1

Start (Å)
C -0.08 -1.59 -0.83
C 0.74 -2.34 0.16
C 0.05 -1.71 -2.15
O 0.10 -1.79 -3.31
O -1.08 -0.74 -0.37
C -0.68 0.50 0.08
C 0.59 1.02 -0.13
C 0.89 2.29 0.37
C -0.06 3.03 1.06
C -1.33 2.49 1.25
C -1.65 1.23 0.77
S 1.88 -3.49 -0.64
H 0.10 -2.87 0.86
H 1.37 -1.66 0.74
H 1.33 0.46 -0.68
H 1.88 2.70 0.20
H 0.18 4.01 1.44
H -2.09 3.06 1.78
H -2.62 0.79 0.91
H 0.95 -4.36 -1.05

Saddle point (Å), 132 kJ/mol above the start
C 0.21 -1.75 0.08
C 0.61 -3.02 0.73
C 0.37 -1.75 -1.33
O 0.39 -0.96 -2.23
O -0.52 -0.87 0.77
C -0.41 0.48 0.44
C 0.74 1.02 -0.09
C 0.79 2.39 -0.34
C -0.31 3.19 -0.05
C -1.46 2.63 0.49
C -1.52 1.27 0.75
S 1.75 -3.71 -0.47
H -0.22 -3.68 0.97
H 1.15 -2.79 1.65
H 1.59 0.39 -0.31
H 1.68 2.82 -0.76
H -0.26 4.25 -0.25
H -2.31 3.25 0.72
H -2.40 0.81 1.17
H 0.57 -2.96 -1.50

Product (Å), -52 kJ/mol from the start
C -0.10 -1.84 0.12
C -0.01 -3.07 0.95
C -0.44 -2.05 -1.33
O -1.09 -1.29 -1.98
O -0.65 -0.76 0.74
C -0.24 0.51 0.38
C 0.79 0.77 -0.51
C 1.13 2.10 -0.78
C 0.45 3.14 -0.17
C -0.58 2.86 0.72
C -0.93 1.55 1.00
S 1.60 -2.36 0.55
H -0.24 -4.02 0.49
H -0.33 -2.94 1.98
H 1.33 -0.03 -1.00
H 1.93 2.30 -1.47
H 0.72 4.16 -0.38
H -1.12 3.66 1.20
H -1.73 1.30 1.68
H -0.02 -2.99 -1.74

Bond lengths, start to saddle to product (Å; atoms in order): S12–H20 1.34, 1.74, 2.87; C1–S12 2.74, 2.56, 1.83; C3–H20 3.01, 1.24, 1.10


COc1ccc(CC=C=O)cc1 → C=C=C=O.COc1ccccc1

Start (Å)
C -2.30 -1.38 2.00
C -1.00 -0.65 2.25
C -2.52 -2.59 2.46
O -2.71 -3.67 2.87
C -0.29 -0.27 0.97
C 0.07 -1.25 0.04
C 0.71 -0.90 -1.14
C 0.99 0.44 -1.42
O 1.60 0.68 -2.61
C 1.87 2.03 -2.93
C 0.63 1.42 -0.50
C -0.00 1.05 0.68
H -3.08 -0.93 1.42
H -1.19 0.25 2.83
H -0.35 -1.28 2.86
H -0.16 -2.29 0.23
H 1.00 -1.65 -1.87
H 2.56 2.48 -2.21
H 2.32 2.02 -3.92
H 0.95 2.62 -2.96
H 0.84 2.46 -0.69
H -0.28 1.82 1.39

Saddle point (Å), 363 kJ/mol above the start
C -2.01 -1.34 2.55
C -0.72 -0.61 2.59
C -2.49 -2.35 1.92
O -3.09 -3.25 1.43
C -0.50 -0.27 1.12
C 0.15 -1.31 0.32
C 0.72 -1.01 -0.88
C 0.80 0.33 -1.33
O 1.35 0.50 -2.55
C 1.50 1.83 -3.02
C 0.40 1.38 -0.49
C -0.13 1.10 0.75
H -1.64 -0.37 0.82
H -0.81 0.31 3.17
H 0.10 -1.19 3.03
H 0.08 -2.33 0.66
H 1.15 -1.78 -1.51
H 2.18 2.39 -2.38
H 1.93 1.74 -4.01
H 0.54 2.34 -3.08
H 0.55 2.41 -0.78
H -0.39 1.90 1.42

Product (Å), 157 kJ/mol from the start
C -0.59 -1.92 2.77
C -0.16 -0.75 2.29
C -1.24 -2.46 3.77
O -1.78 -3.16 4.53
C -1.95 -0.14 -0.53
C -1.17 -1.17 -1.06
C 0.13 -0.94 -1.45
C 0.68 0.34 -1.32
O 1.97 0.47 -1.74
C 2.54 1.76 -1.66
C -0.08 1.38 -0.79
C -1.39 1.12 -0.39
H -2.97 -0.32 -0.22
H -0.31 0.18 2.81
H 0.36 -0.70 1.34
H -1.59 -2.16 -1.16
H 0.74 -1.72 -1.87
H 2.60 2.10 -0.62
H 3.55 1.67 -2.06
H 1.98 2.49 -2.24
H 0.33 2.37 -0.68
H -1.98 1.93 0.02

Changing bonds at start, saddle and product (Å; atoms numbered as listed): C1–H13 1.08, 2.01, 4.14; C2–C5 1.51, 1.52, 3.39; C5–H13 2.90, 1.18, 1.08


C=C1CPCP(C(=C)O)C1 → C=C1CC/C(O)=P\CPC1 ([3,3] sigmatropic shift)

Start (Å)
C 0.23 -2.34 -0.32
C 0.86 -1.17 -0.24
C 1.61 -0.74 1.00
P 0.54 0.42 1.99
C 0.37 1.79 0.74
P -0.19 1.37 -0.96
C -1.84 0.63 -0.74
C -2.54 0.46 0.39
O -2.41 0.24 -1.94
C 0.80 -0.16 -1.34
H -0.33 -2.61 -1.20
H 0.26 -3.05 0.50
H 1.83 -1.60 1.63
H 2.55 -0.26 0.73
H 1.58 1.02 2.73
H 1.33 2.30 0.60
H -0.32 2.53 1.13
H -2.10 0.67 1.35
H -3.55 0.09 0.34
H -2.01 0.76 -2.65
H 0.37 -0.59 -2.24
H 1.81 0.20 -1.59

Saddle point (Å), 111 kJ/mol above the start
C -0.35 -1.71 -0.13
C 0.85 -0.98 -0.14
C 1.53 -0.59 1.14
P 0.53 0.75 1.99
C 0.40 1.97 0.59
P -0.17 1.46 -1.09
C -1.61 0.47 -0.94
C -1.78 -0.50 0.06
O -2.26 0.19 -2.13
C 1.08 -0.14 -1.28
H -0.65 -2.15 -1.07
H -0.52 -2.37 0.72
H 1.59 -1.43 1.83
H 2.54 -0.23 0.94
H 1.60 1.38 2.66
H 1.38 2.42 0.40
H -0.25 2.78 0.92
H -1.61 -0.18 1.08
H -2.65 -1.13 -0.06
H -2.03 0.88 -2.77
H 0.77 -0.55 -2.24
H 2.06 0.33 -1.35

Product (Å), 21 kJ/mol from the start
C -0.43 -1.56 -0.33
C 0.91 -0.92 -0.12
C 1.28 -0.49 1.28
P 0.35 1.02 1.89
C 0.41 2.08 0.38
P -0.90 2.03 -0.94
C -1.71 0.55 -0.87
C -1.61 -0.64 0.03
O -2.66 0.31 -1.84
C 1.76 -0.73 -1.14
H -0.53 -1.88 -1.36
H -0.50 -2.45 0.30
H 1.05 -1.30 1.98
H 2.34 -0.29 1.32
H 1.46 1.63 2.52
H 1.37 1.96 -0.13
H 0.38 3.11 0.74
H -1.54 -0.32 1.07
H -2.54 -1.20 -0.07
H -2.68 1.05 -2.45
H 1.49 -1.02 -2.14
H 2.73 -0.29 -0.99

Changing bonds at start, saddle and product (Å; atoms numbered as listed): P6–C10 1.86, 2.04, 3.83; C1–C8 4.01, 1.89, 1.54